Calculated reactions (gas phase, electronic energies)

Reactant: CC(=N)P
Product: CC(N)=P
Barrier: 177 ± 1 kJ/mol

Reactant: CC(=N)P
Product: CC1NP1
Barrier: 244 ± 8 kJ/mol

Reactant: CC(=N)P
Product: CC#N.P
Barrier: 245 ± 1 kJ/mol

Reactant: CC(=N)P
Product: C[C]NP
Barrier: 299 ± 1 kJ/mol

Reactant: CC(=N)P
Product: C.N=C=P
Barrier: 365 ± 1 kJ/mol

Reactant: CC(=N)P
Product: C=C(N)P
Barrier: 366 ± 1 kJ/mol

Reactant: CC(=N)P
Product: C.N#CP
Barrier: 413 ± 1 kJ/mol

* * *

Reactant: C[C@@H]1C=CO[C@]1(N)F
Product: CC1C=COC1=N.F
Barrier: 160 ± 2 kJ/mol

Reactant: C[C@@H]1C=CO[C@]1(N)F
Product: CC(/C=C\O)C(=N)F
Barrier: 179 ± 3 kJ/mol

Reactant: C[C@@H]1C=CO[C@]1(N)F
Product: CC(CC=O)C(=N)F
Barrier: 188 ± 2 kJ/mol

Reactant: C[C@@H]1C=CO[C@]1(N)F
Product: C[C@@H]1[C@@H](C=O)[C@]1(N)F
Barrier: 195 ± 3 kJ/mol

Reactant: C[C@@H]1C=CO[C@]1(N)F
Product: CC(/C=C\F)C(N)=O
Barrier: 228 ± 2 kJ/mol

Reactant: C[C@@H]1C=CO[C@]1(N)F
Product: CC(N)(F)/C=C\C=O
Barrier: 323 ± 3 kJ/mol